[4+2] cycloaddition, calculated (gas phase, electronic energies; relative to separate molecules; ±4 kJ/mol)

reaction energy in kJ/mol
- C=C(F)C(=O)S.ClC1C=CO1 → FC1=C(S)O[C@H]2O[C@H](Cl)[C@H]2C1: -137
- C=CC(=C)C=S.CC/C(Br)=C/F → CC[C@]1(Br)CC(C=S)=CC[C@H]1F: -225
- C=C1CC=C1O.CC(=S)/C=N/Cl → CC(=S)[C@H]1CC2=C(O)[C@H](C2)N1Cl: +55
- C#CC(S)SN.C=C=C(S)C=C → C=C1C(S)=CCC=C1C(S)SN: -335
- CC(C)=NC=N.ClC1=CCN=N1 → CC(C)=N[C@H]1N[C@@H]2CN1N=C2Cl: -48
- C=NC(=N)NC.[SiH3]CC(=S)Cl → CNC1=NCC(Cl)(C[SiH3])SN1: -112